[1,2] shift of a group, calculated barrier and reaction energy (electronic energies, gas phase; closed-shell steps only; from a machine-learned potential)

(barrier, reaction energy; kcal/mol)
CN(CO)CON | CN(CO)C[NH2+][O-] | 57.3 ± 2.1 | 16.9 ± 0.5
C=CSN(CCO)SC | C=C/S(=N\CCO)SC | 49.6 ± 2.1 | 13.6 ± 0.6
O=C1OC[C@H](CCl)[C@H]1S | [O-]C1=C[SH+]C(CCl)CO1 | 90.0 ± 2.1 | 50.7 ± 0.6
O=C1OCCC1[N+](=O)[O-] | O=NOC1CCOC1=O | 63.3 ± 0.7 | 0.2 ± 0.6
O=c1ccsn1O | [O-]C1=CC=S(O)#[N+]1 | 44.2 ± 2.1 | -7.3 ± 0.5
C=C(C)C1CCSN1C#N | C=C(C)C1CC[S+]1N=C=[N-] | 49.8 ± 2.1 | 25.9 ± 0.7